Calculated reaction path (gas phase, no zero-point energy; from a machine-learned potential, ±3 kJ/mol)

C/C(CS)=C(\C=S)C(C)F → C[C@H](F)/C(=C/S)[C@@]1(C)CS1

Reactant (Å):
C -1.7 -1.2 -1.3
C -0.6 -0.2 -0.9
C 0.3 0.3 -2.0
S 1.4 -1.1 -2.5
C -0.4 0.2 0.4
C -1.3 -0.1 1.5
S -2.2 -1.4 1.8
C 0.7 1.2 0.8
C 1.6 0.7 1.8
F 0.1 2.4 1.3
H -1.4 -2.2 -1.0
H -1.8 -1.2 -2.4
H -2.6 -0.9 -0.8
H 0.8 1.2 -1.8
H -0.3 0.4 -2.9
H 2.0 -1.2 -1.3
H -1.3 0.6 2.3
H 1.2 1.6 -0.1
H 2.3 1.4 2.1
H 2.1 -0.2 1.4
H 1.1 0.3 2.7

Transition state (Å), 107 kJ/mol above it:
C -1.8 -0.9 -1.4
C -0.5 -0.3 -0.9
C 0.6 -0.3 -1.8
S 1.1 -1.9 -1.0
C -0.5 0.3 0.4
C -0.9 -0.4 1.5
S -1.0 -2.1 1.5
C 0.4 1.6 0.7
C 1.8 1.3 1.2
F -0.3 2.4 1.5
H -1.6 -1.8 -1.9
H -2.2 -0.2 -2.1
H -2.5 -1.0 -0.6
H 1.4 0.5 -1.6
H 0.4 -0.4 -2.8
H 0.0 -2.1 0.1
H -0.9 0.1 2.5
H 0.5 2.1 -0.3
H 2.3 2.2 1.4
H 2.3 0.6 0.6
H 1.6 0.8 2.2

Product (Å), at -14 kJ/mol:
C -1.6 -0.9 -1.4
C -0.2 -0.6 -0.8
C 0.9 -0.3 -1.8
S 1.0 -2.0 -1.0
C -0.3 0.1 0.5
C -0.8 -0.5 1.6
S -1.3 -2.1 1.9
C 0.2 1.5 0.6
C 1.7 1.6 1.0
F -0.5 2.2 1.5
H -1.5 -1.4 -2.4
H -2.1 0.1 -1.6
H -2.2 -1.5 -0.8
H 1.7 0.4 -1.5
H 0.6 -0.3 -2.8
H -0.8 -2.6 0.7
H -0.8 0.1 2.5
H 0.1 2.0 -0.4
H 2.0 2.6 1.0
H 2.3 1.0 0.4
H 1.7 1.2 2.1

Bond lengths, start to saddle to product (Å; atoms in order): S4–H16 1.34, 1.61, 2.65; C2–S4 2.75, 2.34, 1.84; S7–H16 5.23, 1.72, 1.34